Isomers, calculated energies in kJ/mol (gas phase, no zero-point energy; best shapes found; ±3 kJ/mol)

C[C@@H]1CCC([C@@H](Cl)Br)=N1 < CC1CC/C(=C(\Cl)Br)N1 < C=C(N=C(C)C)C(Cl)Br < C/C=C(\N=C\C)C(Cl)Br
0, 18, 70, 80

C=C(C)C1(Cl)COC=C1Br < C[C@@H]1COC[C@]1(Cl)C#CBr < C=C(C)C(Cl)(C#CBr)CO
0, 96, 129